Easiest reactions found, calculated (gas phase, no zero-point energy; relative to separate molecules; products apart, ions in contact; closed-shell steps only)

Reactant: CSCSN
Product: CSC=S.N
Reaction energy: 0.05 ± 0.02 eV
Barrier: 2.49 ± 0.02 eV

Reactant: CSCSN
Product: CSSCN
Reaction energy: -0.48 ± 0.02 eV
Barrier: 2.78 ± 0.02 eV

Reactant: CSCSN
Product: C[S+](N)C[S-]
Reaction energy: 1.06 ± 0.02 eV
Barrier: 3.00 ± 0.02 eV

Reactant: CSCSN
Product: C=S.CSN
Reaction energy: 1.20 ± 0.02 eV
Barrier: 3.06 ± 0.09 eV

Reactant: CSCSN
Product: CNSCS
Reaction energy: 0.28 ± 0.02 eV
Barrier: 3.45 ± 0.02 eV

* * *

Reactant: C=C(C#COC#CCO)OC
Product: C=C=C=COC#CCO.C=O
Reaction energy: 0.33 ± 0.02 eV
Barrier: 2.10 ± 0.02 eV

* * *

Reactant: F/N=C1\CC1=S
Product: C=C(C#[S+])[N-]F
Reaction energy: 0.72 ± 0.09 eV
Barrier: 0.77 ± 0.02 eV

Reactant: F/N=C1\CC1=S
Product: N#CCC#[S+].[F-]
Reaction energy: 1.00 ± 0.09 eV
Barrier: 1.42 ± 0.09 eV

* * *

Reactant: C=C1C=CC1F.C=C1N2NC12C
Product: C[C@]12NN1[C@]21CC2=C[C@@H](C1)[C@H]2F
Reaction energy: -0.64 ± 0.04 eV
Barrier: 1.44 ± 0.04 eV

Reactant: C=C1C=CC1F.C=C1N2NC12C
Product: C[C@]12NN1[C@]21CC2=C[C@H](C1)[C@H]2F
Reaction energy: -0.49 ± 0.04 eV
Barrier: 1.60 ± 0.04 eV

* * *

Reactant: C#C[C@]1(C)[C@@H]2C=NN21
Product: C#CC1(C)C=CN=N1
Reaction energy: -1.77 ± 0.02 eV
Barrier: 1.21 ± 0.09 eV

Reactant: C#C[C@]1(C)[C@@H]2C=NN21
Product: CC1=C=CN2C=CN12
Reaction energy: 0.38 ± 0.03 eV
Barrier: 1.63 ± 0.03 eV

Reactant: C#C[C@]1(C)[C@@H]2C=NN21
Product: CC1=C=C[C@@H]2N=N[C@H]12
Reaction energy: 0.48 ± 0.09 eV
Barrier: 1.74 ± 0.03 eV

Reactant: C#C[C@]1(C)[C@@H]2C=NN21
Product: C#CC(=C)C1C=NN1
Reaction energy: -0.70 ± 0.03 eV
Barrier: 2.71 ± 0.02 eV

* * *

Reactant: C=C(Cl)C(=O)Cl.Fc1ncon1
Product: O=C(Cl)[C@]1(Cl)C[C@H]2N=C(F)N1O2
Reaction energy: 0.19 ± 0.04 eV
Barrier: 1.14 ± 0.04 eV

Reactant: C=C(Cl)C(=O)Cl.Fc1ncon1
Product: FC1=NOC2OC(Cl)=C(Cl)CN12
Reaction energy: 0.40 ± 0.04 eV
Barrier: 1.19 ± 0.04 eV

Reactant: C=C(Cl)C(=O)Cl.Fc1ncon1
Product: FC12N=CON1CC(Cl)=C(Cl)O2
Reaction energy: 0.11 ± 0.04 eV
Barrier: 1.22 ± 0.04 eV

Reactant: C=C(Cl)C(=O)Cl.Fc1ncon1
Product: O=C(Cl)[C@]1(Cl)CN2O[C@@H]1N=C2F
Reaction energy: 0.14 ± 0.04 eV
Barrier: 1.31 ± 0.04 eV

Reactant: C=C(Cl)C(=O)Cl.Fc1ncon1
Product: O=C(Cl)[C@]1(Cl)CN2O[C@H]1N=C2F
Reaction energy: 0.21 ± 0.04 eV
Barrier: 1.36 ± 0.04 eV

Reactant: C=C(Cl)C(=O)Cl.Fc1ncon1
Product: C=C(Cl)[C@]1(Cl)O[C@H]2N=C(F)N1O2
Reaction energy: 1.15 ± 0.04 eV
Barrier: 1.74 ± 0.04 eV

Reactant: C=C(Cl)C(=O)Cl.Fc1ncon1
Product: FC12CC(Cl)=C(Cl)ON1OC=N2
Reaction energy: 1.46 ± 0.04 eV
Barrier: 2.02 ± 0.04 eV